Computed reactions, easiest found (electronic energies, gas phase; products apart; machine-learned potential)

**C=C[C@]1(C)C[C@@H]1CCl**

| product | barrier (kcal/mol) | reaction energy (kcal/mol) |
|---|---|---|
| C/C=C(/C)C/C=C\Cl | 37.4 ± 0.6 | -6.1 ± 0.6 |
| C/C=C(/C)C/C=C/Cl | 38.2 ± 0.6 | -5.5 ± 0.6 |
| C=CC/C(C)=C/CCl | 45.3 ± 0.6 | -4.5 ± 0.6 |
| C/C=C(C)\C=C\CCl | 63.9 ± 2.1 | -10.2 ± 0.6 |
| C=CC1(C)CC1=C.Cl | 71.0 ± 0.6 | 29.4 ± 0.6 |
| C=CC(C)(C)/C=C/Cl | 78.5 ± 2.1 | -3.4 ± 0.6 |

* * *

**CC(C)(C)C(=O)CC=O**

| product | barrier (kcal/mol) | reaction energy (kcal/mol) |
|---|---|---|
| C=C(O)C(C)(C)C.[C-]#[O+] | 43.7 ± 0.4 | 9.3 ± 0.4 |
| CC(C)(C)/C(O)=C/C=O | 57.2 ± 0.4 | -4.9 ± 0.4 |
| CC(C)(C)/C(O)=C\C=O | 58.0 ± 0.4 | 8.9 ± 0.4 |
| CC(C)(C)C(=O)/C=C/O | 62.0 ± 0.4 | 3.6 ± 0.4 |
| CC(C)(C)C(=O)/C=C\O | 63.3 ± 0.4 | -5.1 ± 0.4 |
| C=C=O.CC(C)(C)C=O | 70.3 ± 0.4 | 25.1 ± 0.4 |
| CC(C)C.O=C=CC=O | 83.8 ± 0.4 | 21.9 ± 0.4 |
| C=C(C)C.O=CCC=O | 84.6 ± 0.5 | 30.3 ± 0.4 |